Isomers by computed energy, kcal/mol (electronic energies, gas phase; best shapes found; machine-learned potential)

isomer,energy
OCCC1=C[C@@H]2CC[C@H]1C2,0
C1C[C@@]2(C[C@@H]3CC[C@H]2C3)O1,3 ± 1
C1C[C@@H]2[C@H]3CC[C@H](C3)[C@H]2O1,12 ± 1
C1C[C@H]2[C@H]3CC[C@H](C3)[C@@H]2O1,13 ± 1

---

isomer,energy
C[C@@H]1CCO[C@@]12N=CCN2,0
CC(CCO)C1N=CC=N1,4 ± 1
C[C@@H]1CCON2CC=N[C@@H]12,37 ± 1
C/C=C\CON1C=NCC1,56 ± 1
CC1/C=N/C/C=N/OCC1,72 ± 1
CC1CCON2CC=[NH+][C-]12,73 ± 1
C[C-]1CCO[NH+]2CC=NC12,115 ± 1

---

isomer,energy
COCCS(C)(=O)=O,0
COCC=S(C)(=O)O,44 ± 1
C=S(=O)(O)CCOC,45 ± 1

---

isomer,energy
CNC(=O)/C(C)=N\S,0
CN/C=C(/C)N=S=O,14 ± 1
CNC(=O)C(C)N=S,15 ± 2
CNC1OSN=C1C,17 ± 1
CNC1=C(C)N=[SH]O1,53 ± 1

---

isomer,energy
CCP[C@@]1(O)CC=C[C@@H]1C,0
C/C=C\C(C)C(=O)PCC,2 ± 1
CC/C=C\CC(=O)PCC,4 ± 1

---

isomer,energy
CC1(F)BNCC1,0
C=CC(C)(F)BN,8 ± 1
BNCCC(=C)F,22 ± 1
C=NBC(C)(C)F,22 ± 1

---

isomer,energy
CC/C(=C/C=O)CCl,0
C=C(CC)C(Cl)C=O,3 ± 1
C/C=C(\C=C/O)CCl,5 ± 1
CCC(/C=C\O)=C\Cl,6 ± 1
O/C=C\C1(CCl)CC1,13 ± 1
CCC1(CCl)C=CO1,22 ± 1
CCC(=C=CO)CCl,22 ± 1

---

isomer,energy
C=C(C)C=N,0
CC(C)=C=N,10 ± 1
CC1=C(N)C1,34 ± 1
C=C(C)[C]N,36 ± 1
CC1=CC1N,38 ± 1

---

isomer,energy
C1=NCN=CN1,0
C1=NC=NCN1,3 ± 1
NC1C=NC=N1,6 ± 1
C1=N[C@@H]2N[C@@H]2N1,20 ± 1
N=C/C=N\C=N,22 ± 1
C1=N[CH-][NH+]=CN1,42 ± 1

---

isomer,energy
CS(=O)(=O)Cc1ccccc1,0
O=S1(=O)CC2=CCC=CC2C1,20 ± 1
CS(=O)(=O)[C@@H]1[C@@H]2C=CC=C[C@@H]21,43 ± 1
CS(=O)(O)=Cc1ccccc1,44 ± 1
C=S(=O)(O)Cc1ccccc1,46 ± 1